[1,3] hydrogen shift, calculated (gas phase, electronic energies; closed-shell steps only; ±0.6 kcal/mol)

(barrier; kcal/mol)
OC1=CC(F)CN1 → [O-]C1=CC(F)C[NH2+]1: 44
OC1=C(Br)CBN1O → O=C1C(Br)CBN1O: 60
C#COC(C)=C=C(C)O → C#CO/C(C)=C/C(C)=O: 41
C=C(O)OC(C)C(C)C → CC(=O)OC(C)C(C)C: 46
CC(=S)C(F)C=O → C/C(S)=C(\F)C=O: 49
CC1COCC/C1=N\CO → CC1=C(NCO)CCOC1: 70
CC(O)C(=O)S → C/C(O)=C(\O)S: 73
CC(=O)CC#CC(C)C → C=C(O)CC#CC(C)C: 70
CC(C)(C)N(N)/C(Br)=C/Cl → CC(C)(C)[NH+](N)/C(Br)=[C-]/Cl: 62
CC(=O)/[O+]=C1\C=CC(=O)C(CF)=C1 → CC(=O)/[O+]=C1\C=C=C(O)C(CF)=C1: 75
S=C1NOCO1 → SC1=NOCO1: 41
C=C([S-])CC(O)[N+](=O)[O-] → C=C([S-])C/C(O)=[N+](/[O-])O: 69
C=C(S)[C@@H]1C=CC(=O)O[C@H]1Cl → CC(=S)[C@@H]1C=CC(=O)O[C@H]1Cl: 57
O=C/C=C(/F)OC(=O)F → O=C(F)OC(F)=C=CO: 67
O=C1N=CCSC1O → OC1=C(O)SCC=N1: 73